Computed reactions, easiest found (electronic energies, gas phase; products apart, ions in contact)

From C=C(OC1=CC1)SC#N
  C#CCCC(=O)SC#N   barrier 41.2 ± 0.6 kcal/mol; energy change -49.0 ± 0.6 kcal/mol
  C#CSC#N.O=C1CC1   barrier 58.5 ± 0.7 kcal/mol; energy change 9.8 ± 0.7 kcal/mol
  C=C(N=C=S)OC1=CC1   barrier 63.7 ± 2.1 kcal/mol; energy change -9.5 ± 0.6 kcal/mol
  C#N.C=C=S.O=C1C=C1   barrier 71.8 ± 0.9 kcal/mol; energy change 17.5 ± 0.6 kcal/mol
From N[C@H]1CNC=C[C@@]1(O)Br
  Br.NC1CNC=CC1=O   barrier 20.3 ± 0.6 kcal/mol; energy change 7.3 ± 0.6 kcal/mol
  NC1C[NH+]=CCC1=O.[Br-]   barrier 57.1 ± 0.6 kcal/mol; energy change 13.8 ± 0.6 kcal/mol
From OC1NC(CCCl)=CO1
  N/C(=C\OC=O)CCCl   barrier 39.4 ± 0.6 kcal/mol; energy change -6.8 ± 0.6 kcal/mol
  ClCCc1cocn1.O   barrier 44.5 ± 0.6 kcal/mol; energy change -6.1 ± 0.6 kcal/mol
  O=CN/C(=C\O)CCCl   barrier 45.4 ± 0.7 kcal/mol; energy change -10.0 ± 0.6 kcal/mol
  N=C(CCCl)COC=O   barrier 49.7 ± 0.6 kcal/mol; energy change -8.2 ± 0.6 kcal/mol
  O=CNC(C=O)CCCl   barrier 50.2 ± 0.7 kcal/mol; energy change -15.4 ± 0.6 kcal/mol
  C=CC1=COC(O)N1.Cl   barrier 61.6 ± 0.6 kcal/mol; energy change 15.1 ± 0.6 kcal/mol
  O=CC(CCCl)/N=C\O   barrier 71.3 ± 0.7 kcal/mol; energy change -1.4 ± 0.6 kcal/mol